Calculated reactions (electronic energies, gas phase; ±0.6 kcal/mol)

reaction, barrier (kcal/mol)
C/C=C(\N)NCCC>>C/C=C(\[NH3+])[N-]CCC,53
N=C1CCC2=C[C@H]1[C@@H]2Br>>N=C1C=C/C(=C/Br)CC1,14
N=C1CCC2=C[C@H]1[C@@H]2Br>>C=C1C=CC1Br.C=C=N,48